Computed reactions and barriers (gas phase, no zero-point energy; relative to separate molecules; products apart, ions in contact; closed-shell steps only; from a machine-learned potential)

reactant: C[BH-:1](C#N)[O+:3]1C2(CCC2)[NH:2]1
product: C[B:1](C#N)[O:3]C1([NH2:2])CCC1
bonds: broken B1-H4, N2-O3; formed H4-N2
barrier: 42.6 ± 2.1 kcal/mol
reaction energy: -88.4 ± 0.7 kcal/mol

reactant: N#C[BH-:2]([CH3:1])[O+:4]1C2(CCC2)[NH:3]1
product: N#C[BH:2][O:4]C1([NH:3][CH3:1])CCC1
bonds: broken C1-B2, N3-O4; formed C1-N3
barrier: 53.1 ± 2.1 kcal/mol
reaction energy: -69.1 ± 0.7 kcal/mol

reactant: C/C=C1\C[CH2:1][C:2]1(N)[CH3:3]
product: C/C=C(\C[CH3:1])[C:2](N)=[CH2:3]
bonds: broken C1-C2, C3-H4; formed C1-H4
barrier: 57.6 ± 2.1 kcal/mol
reaction energy: -7.7 ± 0.6 kcal/mol

reactant: C/C=C1\CC[C:1]1([CH3:2])[NH2:3]
product: C/C=C1\CC[C:1]1=[CH2:2].[NH3:3]
bonds: broken C1-N3, C2-H4; formed N3-H4
barrier: 74.9 ± 0.6 kcal/mol
reaction energy: +17.6 ± 0.6 kcal/mol

reactant: C/C=[C:1]1\CC[C:2]1(C)[NH2:3]
product: C/C=[CH:1]\CC[C:2](C)=[NH:3]
bonds: broken C1-C2, N3-H4; formed C1-H4
barrier: 75.2 ± 2.1 kcal/mol
reaction energy: -7.9 ± 0.6 kcal/mol

reactant: C[C:2]1([NH2:3])CC/C1=C\[CH3:1]
product: C[C:2]1=C(C=[CH2:1])CC1.[NH3:3]
bonds: broken C1-H4, C2-N3; formed N3-H4
barrier: 78.6 ± 0.6 kcal/mol
reaction energy: +15.1 ± 0.6 kcal/mol

reactant: C/C=C1\C[CH2:1][C:2]1(C)[NH2:3]
product: C/C=C(\C[CH3:1])[C:2](C)=[NH:3]
bonds: broken C1-C2, N3-H4; formed C1-H4
barrier: 85.6 ± 0.6 kcal/mol
reaction energy: -12.8 ± 0.6 kcal/mol

reactant: C/C(=C(\S)[CH2:2][O:1]C)[OH:3]
product: CC(C(S)=[CH2:2])=[O:3].C[OH:1]
bonds: broken O1-C2, O3-H4; formed O1-H4
barrier: 27.8 ± 0.6 kcal/mol
reaction energy: +6.4 ± 0.6 kcal/mol

reactant: C/[C:4](O)=C(\S)[CH2:3][O:2][CH3:1]
product: C[CH:4](O)C(S)=[CH2:3].[CH2:1]=[O:2]
bonds: broken C1-H5, O2-C3; formed C4-H5
barrier: 56.1 ± 0.6 kcal/mol
reaction energy: +16.1 ± 0.6 kcal/mol

reactant: COC/C(=C(\O)[CH3:2])[SH:1]
product: COCC(C(O)=[CH2:2])=[S:1].[H:3][H:4]
bonds: broken S1-H3, C2-H4; formed H3-H4
barrier: 64.5 ± 0.6 kcal/mol
reaction energy: +33.2 ± 0.6 kcal/mol

reactant: COC/C([SH:1])=[C:2](/C)O
product: COCC(=[S:1])[CH:2](C)O
bonds: broken S1-H3; formed C2-H3
barrier: 65.9 ± 0.6 kcal/mol
reaction energy: +4.0 ± 0.6 kcal/mol

reactant: CO[CH2:1]/[C:2](S)=C(/C)[OH:3]
product: CC(=[C:2]=[SH+])[O-:3].CO[CH3:1]
bonds: broken C1-C2, O3-H4; formed C1-H4
barrier: 87.6 ± 0.6 kcal/mol
reaction energy: +62.9 ± 0.6 kcal/mol

reactant: CCC(N)=[NH:1].SC1ON=C1[OH:2]
product: CCC(=[NH2+])[NH2:1].SC1ON=C1[O-:2]
bonds: broken O2-H3; formed N1-H3
barrier: -12.6 ± 0.8 kcal/mol
reaction energy: -16.0 ± 0.8 kcal/mol

reactant: C=C[C@@]1(C)C[C@H]1[N:1](C)[SH:2]
product: C=CC1(C)CC1[NH+:1](C)[S-:2]
bonds: broken S2-H3; formed N1-H3
barrier: 43.2 ± 0.6 kcal/mol
reaction energy: +10.9 ± 0.6 kcal/mol

reactant: CN([C@H:3]1C[C@@:2]1(C)C=[CH2:1])[SH:4]
product: C/[N+](=[CH:3]\C/[C:2](C)=C/[CH3:1])[S-:4]
bonds: broken C2-C3, S4-H5; formed C1-H5
barrier: 53.0 ± 2.1 kcal/mol
reaction energy: -7.7 ± 0.6 kcal/mol

reactant: CN(S)[C@@H:4]1[C@:2](C)(C=[CH2:1])[CH2:3]1
product: CN(S)/[CH:4]=[CH:3]/[C:2](C)=C\[CH3:1]
bonds: broken C2-C4, C3-H5; formed C1-H5
barrier: 60.0 ± 2.1 kcal/mol
reaction energy: -12.8 ± 0.6 kcal/mol

reactant: C=C[C@:1]1([CH3:2])C[C@@H:3]1N(C)S
product: C=C[C:1](C[CH2:3]N(C)S)=[CH2:2]
bonds: broken C1-C3, C2-H4; formed C3-H4
barrier: 61.9 ± 0.6 kcal/mol
reaction energy: -4.7 ± 0.6 kcal/mol

reactant: CC[N:1](C)[NH:2][CH2:3]CN
product: CC[NH:1]C.NC[CH:3]=[NH:2]
bonds: broken N1-N2, C3-H4; formed N1-H4
barrier: 68.0 ± 0.6 kcal/mol
reaction energy: -6.3 ± 0.6 kcal/mol

reactant: CCN(C)N[CH2:1][CH2:2][NH2:3]
product: CCN(C)N[CH3:1].[CH2:2]=[NH:3]
bonds: broken C1-C2, N3-H4; formed C1-H4
barrier: 104.3 ± 0.6 kcal/mol
reaction energy: +22.1 ± 0.6 kcal/mol